Calculated start, saddle point and product (electronic energies, gas phase; ±3 kJ/mol)

FCC1=NO[C@@]2(Cl)O[C@@H]12 → O=N/C(=C\C(=O)Cl)CF

Start (Å)
F -0.973 -1.254 -2.053
C 0.307 -0.889 -1.663
C 0.244 -0.358 -0.276
N 1.014 -0.832 0.641
O 0.737 -0.196 1.862
C -0.229 0.776 1.624
Cl -1.147 1.155 3.024
O 0.166 1.805 0.786
C -0.640 0.707 0.227
H 0.655 -0.126 -2.356
H 0.956 -1.759 -1.705
H -1.600 0.975 -0.180

Saddle point (Å), 102 kJ/mol above the start
F -1.090 -1.403 -1.985
C 0.192 -1.020 -1.632
C 0.169 -0.387 -0.287
N 0.998 -0.837 0.675
O 0.935 -0.132 1.742
C -0.190 1.082 1.494
Cl -1.168 0.992 2.954
O 0.343 2.165 1.132
C -0.645 0.625 0.180
H 0.546 -0.323 -2.390
H 0.832 -1.900 -1.609
H -1.432 1.140 -0.342

Product (Å), 1 kJ/mol from the start
F -1.078 -0.700 -2.177
C 0.026 -1.148 -1.489
C 0.223 -0.338 -0.247
N 1.341 -0.818 0.537
O 1.635 -0.095 1.465
C -0.395 1.482 1.364
Cl -1.073 0.679 2.799
O 0.009 2.594 1.404
C -0.567 0.666 0.133
H 0.897 -1.069 -2.140
H -0.124 -2.196 -1.229
H -1.405 0.947 -0.490

Bond lengths, start to saddle to product (Å; atoms in order): O5–C6 1.39, 1.67, 2.57; O8–C9 1.47, 2.06, 2.38